Computed reactions, easiest found (electronic energies, gas phase; reactants and products apart; ±0.5 kcal/mol)

C/C=C/S.C=COC

| product | barrier (kcal/mol) | reaction energy (kcal/mol) | kind |
|---|---|---|---|
| CO[C@@H](C)[C@@H](C)C=S | 22.5 | -23.0 | addition |
| COCCC(C)C=S | 31.4 | -20.0 | addition |
| C=CC(S)CCOC | 45.2 | -17.1 | addition |

C/C=C\COC.C=COC

| product | barrier (kcal/mol) | reaction energy (kcal/mol) | kind |
|---|---|---|---|
| CO/C=C/[C@@H](C)[C@@H](C)OC | 38.1 | -26.8 | addition |
| C=CC(CCOC)COC | 39.1 | -19.9 | addition |
| C=CC(C)C[C]OC.CO | 64.0 | +40.4 |  |